Partners for O/C=C/OC(F)(F)F: lowest calculated barriers found (gas phase, no zero-point energy; reactants and products apart; machine-learned potential, ±3 kJ/mol)

| partner | products | barrier (kJ/mol) | reaction energy (kJ/mol) |
|---|---|---|---|
| formic acid | O=CCOC(F)(F)F.O=CO | 51 | -38 |
| water | OC(O)COC(F)(F)F | 223 | -94 |
| cyclopentadiene | O[C@@H]1[C@@H](OC(F)(F)F)[C@@H]2C=C[C@H]1C2 | 87 | -137 |
| silane | OCC([SiH3])OC(F)(F)F | 226 | -118 |
| vinyl alcohol | O=CCC(CO)OC(F)(F)F | 143 | -146 |
| boron trifluoride | F.FB(F)O/C=C/OC(F)(F)F | 91 | 20 |